Calculated reactions, lowest barriers found (gas phase, no zero-point energy; relative to separate molecules; products in contact; machine-learned potential, ±0.6 kcal/mol)

reaction, barrier, reaction energy (kcal/mol)
CCC(C)[Cl+]CO -> C=[OH+].CCC(C)Cl | 9.0 | -0.7
BOCN=O.C=C=CBr -> C=CC(Br)BOCN=O | 17.1 | -47.9
BOCN=O.C=C=CBr -> BOCNOCC#CBr | 29.8 | -13.2
BOCN=O.C=C=CBr -> BO/C=N/OC(Br)C=C | 32.8 | -45.9
CC(S)C1=NON1Cl -> CC(S)/C(N=O)=N\Cl | 15.1 | -24.4